Easiest reactions found, calculated (electronic energies, gas phase; products apart; closed-shell steps only; machine-learned potential, ±0.4 kcal/mol)

reaction, barrier, reaction energy (kcal/mol)
C/C=C(/C)C(C)(C)OCC>>C=CC(C)=C(C)C.CCO  64.0  14.3
C/C=C(/C)C(C)(C)OCC>>C=C(C)/C(C)=C\C.CCO  65.0  14.8
C/C=C(/C)C(C)(C)OCC>>C/C=C(/C)C(C)(C)O.C=C  72.3  19.0
C/C=C(/C)C(C)(C)OCC>>CCC(C)C(C)(C)C(C)=O  87.0  -21.9